Easiest reactions found, calculated (electronic energies, gas phase; products apart; ±3 kJ/mol)

# CC[C@H](N(N)Cl)[C@](O)(S)CC
→ CC[C@H](N=N)[C@](O)(S)CC.Cl: reaction energy -41 kJ/mol; barrier 52 kJ/mol
→ CCC(=S)C(CC)N(N)Cl.O: reaction energy +33 kJ/mol; barrier 146 kJ/mol
→ CC/C=N/N.CCC(=O)S.Cl: reaction energy -48 kJ/mol; barrier 160 kJ/mol
→ CCC(=O)C(CC)N(N)Cl.S: reaction energy +36 kJ/mol; barrier 190 kJ/mol
→ C/C=C/C(O)(S)CC.NNCl: reaction energy +69 kJ/mol; barrier 274 kJ/mol
→ CCC(O)=S.CCCN(N)Cl: reaction energy +21 kJ/mol; barrier 323 kJ/mol
→ CCC(=O)S.CCCN(N)Cl: reaction energy +11 kJ/mol; barrier 350 kJ/mol

# C=C(O)NC1=CCCC1C
→ C=C([O-])/[NH+]=C1\CCCC1C: reaction energy +49 kJ/mol; barrier 111 kJ/mol
→ C[C@H]1CC[C@H]2CC(O)=N[C@H]21: reaction energy -116 kJ/mol; barrier 304 kJ/mol
→ C#CNC1=CCCC1C.O: reaction energy +152 kJ/mol; barrier 352 kJ/mol